Isomers, calculated energies in kJ/mol (electronic energies, gas phase; best shapes found; from a machine-learned potential)

isomer,energy
C/C=C(\Cl)C=O,0
C/C=C(/Cl)C=O,14 ± 2
CC1OC=C1Cl,116 ± 2
CC1=[O+][CH-]C1Cl,310 ± 9

isomer,energy
C=C1NN=C([SiH3])C1=O,0
[SiH3]C1=C2OCC2=NN1,160 ± 2
[SiH3]C1=NNC2=C1OC2,177 ± 2
[SiH3]C1=C2OCC2N=N1,224 ± 2

isomer,energy
C#C[C@@H]1CC(=C)N[C@@H]1C,0
C#C[C@@H]1C[C@H]2CN2[C@@H]1C,64 ± 3
C#CC(C=C)CC(=C)N,65 ± 3
C=C=CCC(=C)NC=C,69 ± 3

isomer,energy
CC(=O)C1(C)CCN(C)C1,0
C[C@@]12CCN(C1)C[C@@]2(C)O,4 ± 3
CC(=O)CN1CCC(C)C1,5 ± 3

isomer,energy
CC(C)(C)C1C[S+](Cl)[C-]1Cl,0
CC(C)(C)C(Cl)CS[C]Cl,55 ± 3
CC(C)(C)C1C[S+]1[C-](Cl)Cl,133 ± 3

isomer,energy
O=c1ccocc1,0
O=C=C1C=COC1,110 ± 1
OC1=C=COC=C1,190 ± 1
C=COC=C=C=O,192 ± 1

isomer,energy
CCC(=O)CCSC,0
CO[C@@H]1CCS[C@@H]1C,27 ± 2
CCC1(OC)CCS1,74 ± 2
C/C=C(\CCS)OC,82 ± 2
CC/C(=C/CS)OC,94 ± 2
C/C=C(/CCS)OC,98 ± 2

isomer,energy
NC/C(CO)=C(/N)CCF,0
N[C@@H](CCF)[C@]1(CO)CN1,50 ± 3
NC[C@@]1([C@H](N)CCF)CO1,52 ± 3
NC/C(CO)=C(/[NH3+])[CH-]CF,206 ± 3

isomer,energy
Nc1cc(=O)cco1,0
N=C1CC(=O)C=CO1,29 ± 2
N=C=CC(=O)/C=C\O,92 ± 2
N=C1OC[C@@H]2C(=O)[C@H]12,157 ± 2
NC1=C=C(O)C=CO1,164 ± 2

isomer,energy
N=C1C/C(=C\O)C=NC1=N,0
C=C(C=O)/C=N\C(=N)C=N,78 ± 3
C=C1C=NC(=C=N)NC1O,97 ± 3
C=C1CN=C2NC1OC2=N,150 ± 3
C=C(C=O)/C=N\C(N)=C=N,160 ± 3